Isomers by computed energy, kJ/mol (gas phase, no zero-point energy; best shapes found; ±2 kJ/mol)

CSCCOC=O < COCC(=O)SC < CSC1COCO1 < CC1COCOS1 < C=C(OCO)SC < COCOCC=S
0, 44, 70, 87, 98, 160

NC(C=O)CSS < N=C(CO)CSS < N/C(=C/O)CSS < NC1(CO)CS1=S
0, 18, 24, 58

CC=C=CCOC=O < CC#C/C=C\OCO < CC#CC1COCO1 < C=C(C#CC)OCO < C=C=C=CCOCO
0, 71, 75, 87, 147

CSC(C)=C=CBr < C#CC(C)(C)SBr < C#CC(C)(Br)SC < C#C[C-](C)[S+](C)Br < CSC1(C)C=C1Br
0, 4, 22, 92, 98

CB(OC(C)=N)C(=O)O < CC1NCB(C(=O)O)O1 < CC1=[NH+]C[BH-](C(=O)O)O1 < CC1(C(=O)O)NCBO1 < CC1=NC[BH-](C(O)=[OH+])O1
0, 13, 15, 30, 120

C[C@H](Br)[C@@H](N)Br < NC(Br)CCBr < CC(N)C(Br)Br
0, 1, 27

C[C@H]1C=C(Cl)[C@@H](Br)NC1 < C[C@H]1C=C(Br)[C@H](Cl)NC1 < C=C(C)/C=C(/Br)C(N)Cl
0, 9, 69

COC#CC(=O)S < COC#CC(O)=S < C=[O+]/[C-]=C/C(O)=S
0, 5, 172

C=CC(=C)NC=O < C=C1N=CCC1O < C=CNC(=C)C=O < C=C1N[C@H]2C[C@@H]1O2
0, 19, 42, 133

ClC1CCCCS1 < C[C@H]1CCS[C@H]1Cl < C=CCCSCCl
0, 4, 102